Computed reactions, easiest found (gas phase, electronic energies; relative to separate molecules; products apart, ions in contact; closed-shell steps only; machine-learned potential)

CCCCC(Br)CC#N
→ Br.CCC/C=C/CC#N: Ea = 237 ± 3 kJ/mol, reaction energy 87 ± 3 kJ/mol
→ Br.CCCC/C=C/C#N: Ea = 240 ± 3 kJ/mol, reaction energy 83 ± 3 kJ/mol
→ C=C=N.CCC/C=C\Br: Ea = 318 ± 3 kJ/mol, reaction energy 216 ± 3 kJ/mol
→ CCCCCC(Br)C#N: Ea = 328 ± 3 kJ/mol, reaction energy 21 ± 3 kJ/mol
→ CCCCC(Br)C=C=N: Ea = 379 ± 3 kJ/mol, reaction energy 109 ± 3 kJ/mol
→ CCC[C@@H]1N[C]C[C@@H]1Br: Ea = 386 ± 3 kJ/mol, reaction energy 165 ± 3 kJ/mol

C=CCCSS.O/C=C1\NC1O
→ C[C@@H](CCSS)[C@H](O)C1=N[C@H]1O: Ea = 113 ± 4 kJ/mol, reaction energy -139 ± 4 kJ/mol
→ C[C@@H](CCSS)[C@]1(C=O)N[C@@H]1O: Ea = 122 ± 4 kJ/mol, reaction energy -194 ± 4 kJ/mol
→ O/C=C1\NC1OCCCCSS: Ea = 236 ± 4 kJ/mol, reaction energy -55 ± 4 kJ/mol

C=C(C)C(Br)CCOC
→ C=CC(Br)C(=C)C.CO: Ea = 301 ± 3 kJ/mol, reaction energy 79 ± 3 kJ/mol
→ CC[C@@]1(C)OCC[C@H]1Br: Ea = 376 ± 3 kJ/mol, reaction energy -84 ± 3 kJ/mol
→ CO[C@@]1(C)CCC[C@@H]1Br: Ea = 379 ± 9 kJ/mol, reaction energy -65 ± 3 kJ/mol

C=NC(C)(NO)OC#CS
→ C/C(=N/CC(S)=C=O)NO: Ea = 65 ± 3 kJ/mol, reaction energy -170 ± 3 kJ/mol
→ C=NC(=C)NO.O=C=CS: Ea = 140 ± 3 kJ/mol, reaction energy -41 ± 3 kJ/mol
→ C=NC(C)(NO)[O+]=C=C[S-]: Ea = 196 ± 3 kJ/mol, reaction energy 102 ± 3 kJ/mol
→ CC1(OC#CS)NCON1: Ea = 244 ± 3 kJ/mol, reaction energy -37 ± 3 kJ/mol

C=CCCC(C=C)CC=C
→ C=CCC/C=C/CCC=C: Ea = 188 ± 2 kJ/mol, reaction energy -6 ± 2 kJ/mol
→ C=CCC/C=C\CCC=C: Ea = 192 ± 2 kJ/mol, reaction energy -2 ± 2 kJ/mol
→ C=CCC1CC=CCCC1: Ea = 204 ± 2 kJ/mol, reaction energy -83 ± 2 kJ/mol
→ C=CCCC1C=CCCC1: Ea = 445 ± 2 kJ/mol, reaction energy -96 ± 2 kJ/mol

CC[C@@](C=O)(CN)[C@H](N)SC
→ CC[C@@]1(CN)[C@@H](SC)N[C@@H]1O: Ea = 212 ± 3 kJ/mol, reaction energy 40 ± 3 kJ/mol
→ C=O.CC/C(CN)=C(\N)SC: Ea = 248 ± 4 kJ/mol, reaction energy 103 ± 3 kJ/mol
→ CC[C@@H](CN)[C@H](N)SC.[C-]#[O+]: Ea = 360 ± 4 kJ/mol, reaction energy 0 ± 3 kJ/mol
→ CCC(C=O)CN.CSC=N: Ea = 410 ± 3 kJ/mol, reaction energy 61 ± 3 kJ/mol

C=C[C@@]1(Cl)N[Si@@H](N)PC1=C
→ C=CC1=[NH+][SiH](N)PC1=C.[Cl-]: Ea = 77 ± 3 kJ/mol, reaction energy 22 ± 3 kJ/mol
→ C#C.CC1=C(Cl)N[SiH](N)P1: Ea = 302 ± 3 kJ/mol, reaction energy 146 ± 3 kJ/mol
→ C=C1P[Si@@H]2N[C@H](C)[C@@]1(Cl)N2: Ea = 342 ± 3 kJ/mol, reaction energy 21 ± 3 kJ/mol

CC1CCN(O)C1(C)C
→ C=C(C)C(C)CCNO: Ea = 378 ± 3 kJ/mol, reaction energy 69 ± 3 kJ/mol
→ CC(C)C(C)CCN=O: Ea = 417 ± 3 kJ/mol, reaction energy 83 ± 3 kJ/mol
→ CCC(C)C(C)(C)N=O: Ea = 425 ± 3 kJ/mol, reaction energy 71 ± 3 kJ/mol